Calculated reaction energies (electronic energies, gas phase; products apart; closed-shell steps only)

C=N[C@H](CNC)[C@@H](C)CS
- CNC[C@H]1NCSC[C@@H]1C: ΔE = -76 ± 3 kJ/mol
- C=NC(CC)CNC.C=S: ΔE = +108 ± 3 kJ/mol
CCC(OC)N(C)O
- C=NC(CC)OC.O: ΔE = -93 ± 2 kJ/mol  (loss of water)
- CC/C(=N\C)OC.O: ΔE = -141 ± 2 kJ/mol  (loss of water)
- CCC=O.CN(C)O: ΔE = +27 ± 2 kJ/mol
- C/C=C/OC.CNO: ΔE = +93 ± 2 kJ/mol
- CCN(C)C(O)OC: ΔE = -135 ± 2 kJ/mol
N=C=C(O)Br
- [NH2+]=C=C([O-])Br: ΔE = -21 ± 1 kJ/mol  ([1,4] hydrogen shift)
- N=CC(=O)Br: ΔE = -136 ± 2 kJ/mol  ([1,3] hydrogen shift)
- Br.N=C=C=O: ΔE = +82 ± 2 kJ/mol  (loss of hydrogen bromide)
- OC1(Br)C=N1: ΔE = +17 ± 2 kJ/mol
- OC#CNBr: ΔE = +151 ± 2 kJ/mol  ([1,3] shift of a group)
- N#CC(=O)Br.[H][H]: ΔE = -19 ± 2 kJ/mol  (loss of hydrogen)
CS(=O)(=[O+]CO)C1C=CCC1
- CS(O)(=[O+]CO)=C1C=CCC1: ΔE = +178 ± 3 kJ/mol  ([1,3] hydrogen shift)
- C=C/C=C(\C)S(C)(=O)=[O+]CO: ΔE = +56 ± 3 kJ/mol